[R]CC(N)O: calculated barriers against R (gas phase, no zero-point energy; products apart; closed-shell steps only; lowest routes found; from a machine-learned potential)

R = isopropyl: CC(C)CC(N)O → CC(C)C.NC=O

barrier, reaction energy (kcal/mol)
isopropenyl: 42.7 ± 0.5, -0.2 ± 0.5
methoxycarbonyl: 57.3 ± 0.6, -0.4 ± 0.6
4-pyridyl: 66.6 ± 0.7, 0.7 ± 0.7
trifluoromethyl: 66.7 ± 0.6, -2.7 ± 0.6
4-chlorophenyl: 68.0 ± 0.8, 0.8 ± 0.8
bromo: 71.3 ± 0.4, 1.2 ± 0.3
difluoromethyl: 71.9 ± 0.5, -1.1 ± 0.5
4-methoxyphenyl: 73.4 ± 0.8, 1.5 ± 0.8
trimethylsilyl: 73.7 ± 0.6, -1.8 ± 0.6
dihydroxyboryl: 74.7 ± 0.5, 5.6 ± 0.5
4-aminophenyl: 74.7 ± 0.8, 2.0 ± 0.8
chloro: 75.4 ± 0.4, 2.5 ± 0.3
4-methylphenyl: 75.6 ± 0.8, 1.4 ± 0.8
fluoromethyl: 76.8 ± 0.4, -0.3 ± 0.4
2-oxopropyl: 77.8 ± 0.6, 0.7 ± 0.6
tert-butyl: 79.5 ± 0.6, -2.7 ± 0.6
H: 79.8 ± 0.3, -2.4 ± 0.3
cyclopropyl: 80.3 ± 0.5, 0.1 ± 0.5
isopropyl: 80.4 ± 0.5, -0.9 ± 0.5
ethyl: 80.7 ± 0.4, -0.5 ± 0.4
methyl: 80.7 ± 0.4, -0.5 ± 0.3
cyclobutyl: 80.8 ± 0.6, -0.2 ± 0.6
2-hydroxyethyl: 81.1 ± 0.5, -0.1 ± 0.5
hydroxy: 85.8 ± 0.4, 4.5 ± 0.3